Computed reactions, easiest found (gas phase, no zero-point energy; reactants and products apart; closed-shell steps only; from a machine-learned potential)

# C=C[C@]1(O)C[C@H]2C[C@]21S
→ C/C=C(\O)CC1CC1=S: barrier 40 ± 1 kcal/mol; energy change 2 ± 1 kcal/mol
→ C/C=C(/O)CC1CC1=S: barrier 40 ± 1 kcal/mol; energy change 2 ± 1 kcal/mol
→ C=CC1(O)CCCC1=S: barrier 51 ± 1 kcal/mol; energy change -30 ± 1 kcal/mol
→ C=C[C@]1(O)C[C@@H](C)C1=S: barrier 57 ± 1 kcal/mol; energy change -12 ± 1 kcal/mol
→ C=CC(=O)C[C@H]1C[C@@H]1S: barrier 69 ± 1 kcal/mol; energy change -15 ± 1 kcal/mol
→ C=CC(=O)[C@]1(S)C[C@@H]1C: barrier 74 ± 1 kcal/mol; energy change -18 ± 1 kcal/mol
# FN1C[C@H]1[C@@H]1CO1
→ C=N[C@H](F)[C@@H]1CO1: barrier 43 ± 1 kcal/mol; energy change -53 ± 1 kcal/mol
→ C#[N+][CH-]C1CO1.F: barrier 45 ± 1 kcal/mol; energy change -10 ± 1 kcal/mol  (loss of hydrogen fluoride)
→ C1=N[C@@H]1[C@@H]1CO1.F: barrier 56 ± 1 kcal/mol; energy change -21 ± 1 kcal/mol  (loss of hydrogen fluoride)
→ C1N=C1C1CO1.F: barrier 58 ± 1 kcal/mol; energy change -23 ± 1 kcal/mol  (loss of hydrogen fluoride)
→ FN1CC=COC1: barrier 60 ± 1 kcal/mol; energy change -34 ± 1 kcal/mol
→ O=CCC1CN1F: barrier 60 ± 2 kcal/mol; energy change -22 ± 1 kcal/mol
→ FNC/C=C1\CO1: barrier 65 ± 1 kcal/mol; energy change -1 ± 1 kcal/mol
# C=C1NCON1.SCCCCl
→ CC1=NCON1.SCCCCl: barrier 21 ± 1 kcal/mol; energy change -14 ± 1 kcal/mol
# CN1CC1
→ C=NCC: barrier 67 ± 2 kcal/mol; energy change -16 ± 1 kcal/mol
→ C[NH+]1[CH-]C1: barrier 67 ± 1 kcal/mol; energy change 50 ± 1 kcal/mol  ([1,2] hydrogen shift)
# O=C(O)N1CC1F
→ FC1CN1.O=C=O: barrier 41 ± 1 kcal/mol; energy change -3 ± 1 kcal/mol  (loss of carbon dioxide)
→ OC1=NC(F)CO1: barrier 48 ± 1 kcal/mol; energy change -13 ± 1 kcal/mol  ([1,3] shift of a group)
→ OC1=NCC(F)O1: barrier 49 ± 1 kcal/mol; energy change -14 ± 1 kcal/mol  ([1,3] shift of a group)
→ O=C=NCC(O)F: barrier 58 ± 1 kcal/mol; energy change -17 ± 1 kcal/mol
→ C/C(F)=N/C(=O)O: barrier 63 ± 2 kcal/mol; energy change -25 ± 1 kcal/mol
# CCC#CC1(Cl)NCSS1
→ CCC#CC1=NCSS1.Cl: barrier 16 ± 1 kcal/mol; energy change 2 ± 1 kcal/mol  (loss of hydrogen chloride)
→ CCC#C/C(Cl)=N/CSS: barrier 37 ± 2 kcal/mol; energy change 5 ± 1 kcal/mol
→ CCC1=C=C(Cl)NCSS1: barrier 45 ± 1 kcal/mol; energy change 2 ± 1 kcal/mol  ([1,3] shift of a group)
→ C=NC(Cl)(C#CCC)SS: barrier 46 ± 2 kcal/mol; energy change 14 ± 1 kcal/mol